Computed reactions, easiest found (gas phase, no zero-point energy; relative to separate molecules; products in contact; from a machine-learned potential)

# CC(=O)C1(N)OO1
1. CC(=O)OC(N)=O; activation energy 26 ± 2 kcal/mol; reaction energy -92 ± 1 kcal/mol
2. CC(=O)C(=[NH2+])O[O-]; activation energy 34 ± 1 kcal/mol; reaction energy +8 ± 1 kcal/mol
3. C=C(O)C1(N)OO1; activation energy 73 ± 1 kcal/mol; reaction energy +13 ± 1 kcal/mol

# C/C(O)=C(\N)O.C=C1[C@H](C)[C@H]1Cl
1. C[C@@H]1[C@@H](Cl)[C@@]1(C)[C@@](C)(O)C(N)=O; activation energy 18 ± 1 kcal/mol; reaction energy -62 ± 1 kcal/mol
2. C[C@@H]1[C@@H](Cl)[C@H]1C[C@@](C)(O)C(=N)O; activation energy 25 ± 1 kcal/mol; reaction energy -51 ± 1 kcal/mol
3. C/C(O)=C(/O)NC[C@@H]1[C@H](C)[C@H]1Cl; activation energy 46 ± 1 kcal/mol; reaction energy -28 ± 1 kcal/mol
4. C/C(O[C@@]1(C)[C@H](C)[C@H]1Cl)=C(\N)O; activation energy 51 ± 1 kcal/mol; reaction energy -28 ± 1 kcal/mol

# C=C(C)C([O-])F
1. C=C(C)C=O.[F-]; activation energy 7 ± 1 kcal/mol; reaction energy -1 ± 1 kcal/mol
2. C=[C-]C.O=CF; activation energy 49 ± 1 kcal/mol; reaction energy +43 ± 1 kcal/mol
3. C=C(F)C(C)[O-]; activation energy 57 ± 1 kcal/mol; reaction energy +20 ± 1 kcal/mol

# CC(O)C=C=N.O=C=C1SC1Cl
1. C[C@H](O)/C=C1/N[C@H](Cl)C(=S)C1=O; activation energy 24 ± 1 kcal/mol; reaction energy -63 ± 1 kcal/mol
2. C[C@H](C=C=N)OC(=O)[C@@H]1S[C@@H]1Cl; activation energy 27 ± 1 kcal/mol; reaction energy -52 ± 1 kcal/mol